Loss of chloride: 5 computed examples (gas phase, electronic energies; relative to the pair in contact; products in contact; from a machine-learned potential, ±0.7 kcal/mol)

barrier, reaction energy in kcal/mol
- C=[N+]([O-])[O-].CC(Cl)C(F)F → C=CC(F)F.C[N+](=O)[O-].[Cl-]: 34.1, -11.6
- C=[N+]([O-])[O-].CC(Cl)C(F)F → C=CC(F)F.C=[N+]([O-])O.[Cl-]: 32.4, -2.1
- C=[N+]([O-])[O-].CC(Cl)C(F)F → CC=C(F)F.C[N+](=O)[O-].[Cl-]: 34.9, -8.2
- C=[N+]([O-])[O-].CC(Cl)C(F)F → C=[N+]([O-])O.CC=C(F)F.[Cl-]: 36.8, 1.4
- C=[N+]([O-])[O-].CP(C)CCl → C=PC.CC[N+](=O)[O-].[Cl-]: 47.5, -17.7